Calculated reaction energies (gas phase, electronic energies; reactants and products apart; machine-learned potential, ±3 kJ/mol)

**C=C(/N=C/OC)OC**
1. COC1=NC(OC)C1; energy change +26 kJ/mol
2. C=C=NCOC.C=O; energy change +154 kJ/mol
3. CO/C(C)=N/C1CO1; energy change +20 kJ/mol

**CCCC=C=S.COCC(=N)O**
1. CCC/C=C(/S)NC(=O)COC; energy change -134 kJ/mol

**NC/C=C(\C#CO)CCS**
1. NCCC1=C=C(O)SCC1; energy change -52 kJ/mol
2. C=C(C#CO)CCN.C=S; energy change +117 kJ/mol
3. N/C=C\C(=C=CO)CCS; energy change -59 kJ/mol
4. NC/C=C1/CCS/C1=C/O; energy change -188 kJ/mol